Partners for F[SiH2]Cl: lowest computed barriers found (electronic energies, gas phase; reactants and products apart; closed-shell steps only; from a machine-learned potential)

| partner | products | barrier (eV) | reaction energy (eV) |
|---|---|---|---|
| hydroxyborane | F[BH2-][OH+][SiH2]Cl | 0.71 ± 0.02 | 0.17 ± 0.02 |
| aniline | Cl.F[SiH2]Nc1ccccc1 | 0.87 ± 0.03 | 0.33 ± 0.03 |
| nitrone | C=NC.O[SiH](F)Cl | 0.96 ± 0.03 | -3.36 ± 0.02 |
| acetic acid | CC(O)(Cl)O[SiH2]F | 1.03 ± 0.02 | 0.19 ± 0.02 |
| methanol | CO[SiH2]Cl.F | 1.10 ± 0.02 | 0.33 ± 0.02 |
| ethanol | CCO[SiH](F)Cl.[H][H] | 1.22 ± 0.02 | -1.14 ± 0.02 |
| 2-methoxybutadiene | C/C=C(\C[SiH](F)Cl)OC | 1.23 ± 0.03 | -1.44 ± 0.03 |
| hydrogen cyanide | F[SiH2]/N=C\Cl | 1.49 ± 0.02 | 0.28 ± 0.02 |
| hydrogen chloride | F[SiH](Cl)Cl.[H][H] | 1.57 ± 0.01 | -0.88 ± 0.01 |
| phosphine | F[SiH](P)Cl.[H][H] | 2.43 ± 0.01 | -0.04 ± 0.01 |